Calculated start, saddle point and product (gas phase, electronic energies; from a machine-learned potential, ±0.7 kcal/mol)

C#CCC(O)(C#N)CC=O → C=C=C.N#CC(=O)CC=O

17
reactant, positions in Å
C 0.336 0.105 0.420
O -0.756 0.477 1.229
C 1.347 -0.625 1.225
N 2.147 -1.186 1.843
C 0.963 1.407 -0.088
C -0.116 -0.795 -0.744
C -0.873 -1.934 -0.236
C -1.512 -2.823 0.269
C -0.088 2.269 -0.749
O -0.341 2.198 -1.927
H -1.250 -0.322 1.446
H 1.746 1.175 -0.808
H 1.393 1.935 0.762
H 0.758 -1.134 -1.302
H -0.734 -0.202 -1.417
H -2.058 -3.632 0.686
H -0.630 2.967 -0.093

17
transition state, 45.4 kcal/mol above the reactant
C 0.534 0.154 0.743
O -0.436 0.051 1.570
C 1.827 -0.383 1.198
N 2.856 -0.779 1.551
C 0.653 1.465 -0.031
C 0.386 -1.126 -0.868
C -0.795 -1.677 -0.467
C -1.748 -1.759 0.350
C -0.658 1.793 -0.701
O -0.810 1.731 -1.898
H -1.282 -0.890 1.136
H 1.445 1.423 -0.772
H 0.882 2.239 0.707
H 1.281 -1.727 -0.779
H 0.359 -0.441 -1.707
H -2.673 -2.270 0.528
H -1.489 2.075 -0.038

17
product, 13.5 kcal/mol relative to the reactant
C 0.671 0.641 1.288
O -0.245 0.563 2.069
C 1.852 -0.232 1.437
N 2.807 -0.875 1.549
C 0.714 1.626 0.152
C 0.302 -1.420 -1.325
C -0.727 -1.572 -0.531
C -1.751 -1.719 0.267
C -0.611 1.690 -0.584
O -0.672 1.879 -1.771
H -1.802 -1.189 1.209
H 1.519 1.421 -0.548
H 0.883 2.610 0.601
H 1.170 -2.060 -1.236
H 0.295 -0.665 -2.100
H -2.563 -2.382 0.004
H -1.511 1.565 0.035

Changing bonds at start, saddle and product (Å; atoms numbered as listed): C1–C6 1.54, 2.06, 3.35; O2–H11 0.96, 1.34, 2.50; C8–H11 2.78, 1.26, 1.08